Addition, calculated (electronic energies, gas phase; relative to separate molecules; closed-shell steps only)

(reaction energy, barrier; kJ/mol)
C#N.CC(=O)F>>C=C(F)OC=N  82 ± 2  192 ± 2
BO.O=C(F)CCc1ccccc1>>OBOC(F)CCc1ccccc1  -174 ± 4  76 ± 4
C=CC=C.O=C(F)COC(F)(F)F>>C=C=CCC(O)(F)COC(F)(F)F  4 ± 4  184 ± 4
C#N.COc1ccc(CC(=O)F)cc1>>CO[C@@]1(C#N)C=C[C@@H](CC(=O)F)C=C1  54 ± 4  228 ± 4
C=CO.CC(C)CC(=O)F>>CC(C)CC(O)(F)CC=O  -57 ± 3  88 ± 3
BO.O=C(F)CCl>>BOC(O)(F)CCl  -25 ± 2  171 ± 2
CS(=O)CC(=O)F.F>>CS(=O)CC(O)(F)F  -44 ± 2  161 ± 2
CC(=O)O.O=C(F)CC(F)(F)F>>CC(=O)OC(O)(F)CC(F)(F)F  -17 ± 4  49 ± 4
N.NC(=O)CC(=O)F>>NC(=O)CC(N)(O)F  -24 ± 2  144 ± 2
C=CC(=C)C.O=C(F)CCl>>C=C(C)CCO/C(F)=C/Cl  47 ± 3  198 ± 3
CC(=O)F.c1c[nH]cn1>>C=C(F)OC1CN=CN1  115 ± 3  213 ± 3
NN.O=C(F)CO>>NNC(O)(F)CO  -61 ± 2  125 ± 2
C=CO.O=CCC(=O)F>>O=CCC(O)(F)CC=O  -77 ± 3  76 ± 3
C=COC.CC(=O)F>>COCCCC(=O)F  -82 ± 2  358 ± 3
O=C(F)CC1CO1.c1cc[nH]c1>>O=C(F)C[C@]1([C@@H]2C=CCN2)CO1  6 ± 4  275 ± 4
Br.O=C(F)Cc1cccs1>>O=C(F)CC1=CCC(Br)S1  -1 ± 3  152 ± 3
O=C(F)CCF.O=CO>>O=COC(O)(F)CCF  -14 ± 3  56 ± 3
C1=CCC=C1.O=C(F)CBr>>F/C(=C\Br)OC1CC=CC1  44 ± 3  186 ± 3
NCC(=O)F.Nc1ccccc1>>NC1(NCC(=O)F)C=CC=CC1  69 ± 4  297 ± 4
N.O=C(F)Cc1cccs1>>NC1(CC(=O)F)CC=CS1  10 ± 3  268 ± 3
C/N=C/C1NS1.CC(F)C#N>>CN[C@H](N=C=C(C)F)[C@@H]1NS1  63 ± 3  152 ± 3
O=C(F)CBr.c1ccoc1>>OC(F)(CBr)c1ccoc1  -41 ± 3  274 ± 3
Cl.O=C(F)CC1CCC1>>OC(F)(Cl)CC1CCC1  2 ± 3  141 ± 3
C=C/C=C/OC.CC(=O)CCC(=O)F>>COC=C=CCC(O)(F)CCC(C)=O  44 ± 4  207 ± 4
CO.O=C(F)Cc1cccs1>>COC1C=C(CC(=O)F)SC1  14 ± 3  253 ± 3